Substituent effects on [R]CC(O)(C#N)OC (loss of methanol), computed (gas phase, no zero-point energy; products apart; lowest routes found; ±0.8 kcal/mol)

R = 4-cyanophenyl: COC(O)(C#N)Cc1ccc(C#N)cc1 → CO.N#CC(=O)Cc1ccc(C#N)cc1

| R | barrier (kcal/mol) | reaction energy (kcal/mol) |
|---|---|---|
| 4-(trifluoromethyl)phenyl | 46 | 16 |
| H | 45 | 14 |
| 4-cyanophenyl | 45 | 16 |
| phenyl | 43 | 14 |
| cyclobutyl | 44 | 12 |
| methoxymethyl | 45 | 14 |
| trifluoromethoxy | 45 | 17 |